Computed reactions, easiest found (gas phase, electronic energies; products apart)

# NC(=O)BCC1CO1
  NBCC1CO1.[C-]#[O+]   activation energy 13.0 ± 0.6 kcal/mol, energy change -21.6 ± 0.6 kcal/mol
  N=C(O)BCC1CO1   activation energy 44.2 ± 0.6 kcal/mol, energy change 11.8 ± 0.6 kcal/mol
  NC(=O)B/C=C/CO   activation energy 49.7 ± 0.6 kcal/mol, energy change -13.3 ± 0.6 kcal/mol


# C=CCCBCl
  ClBCC1CC1   activation energy 26.2 ± 0.4 kcal/mol, energy change 5.8 ± 0.4 kcal/mol
  CC1CCB1Cl   activation energy 27.5 ± 0.4 kcal/mol, energy change -4.3 ± 0.4 kcal/mol
  BCl.C=CC=C   activation energy 31.0 ± 0.4 kcal/mol, energy change 30.9 ± 0.4 kcal/mol
  ClC1CBCC1   activation energy 31.9 ± 0.4 kcal/mol, energy change 8.5 ± 0.4 kcal/mol
  CC/C=C\BCl   activation energy 51.2 ± 0.5 kcal/mol, energy change -5.2 ± 0.4 kcal/mol
  C=C1CCB1Cl.[H][H]   activation energy 51.6 ± 0.4 kcal/mol, energy change 31.5 ± 0.4 kcal/mol
  C=BCl.C=CC   activation energy 74.5 ± 0.4 kcal/mol, energy change 42.1 ± 0.4 kcal/mol


# CSCBB(O)O
  CSCB1OB1O.[H][H]   activation energy 53.3 ± 0.5 kcal/mol, energy change 17.8 ± 0.5 kcal/mol
  CSC.OB1BO1   activation energy 63.0 ± 0.5 kcal/mol, energy change 15.6 ± 0.5 kcal/mol
  BCSC.O=BO   activation energy 66.8 ± 0.5 kcal/mol, energy change 18.3 ± 0.5 kcal/mol


# CP(C)BCCC#N
  CPCBCCC#N   activation energy 29.0 ± 0.6 kcal/mol, energy change -0.1 ± 0.6 kcal/mol
  CPB(C)CCC#N   activation energy 43.5 ± 2.1 kcal/mol, energy change -7.0 ± 0.6 kcal/mol
  CP(C)BN=C1CC1   activation energy 44.2 ± 0.6 kcal/mol, energy change 17.0 ± 0.6 kcal/mol
  CP(C)B1CCC=N1   activation energy 70.5 ± 0.6 kcal/mol, energy change -16.0 ± 0.6 kcal/mol
  CP(C)BCC=C=N   activation energy 93.3 ± 0.6 kcal/mol, energy change 26.6 ± 0.6 kcal/mol


# CBC1CO1
  C[BH-]1C=[O+]C1   activation energy 29.1 ± 0.3 kcal/mol, energy change 14.7 ± 0.3 kcal/mol


# [SiH3]BCc1cccs1
  B1CC2(C=CCS2)[SiH2]1   activation energy 39.0 ± 0.6 kcal/mol, energy change 22.4 ± 0.6 kcal/mol
  [SiH3][B-]12CC13CC=C[S+]23   activation energy 39.9 ± 0.6 kcal/mol, energy change 25.1 ± 0.6 kcal/mol
  C[C@]12SC=C[C@H]1B2[SiH3]   activation energy 42.1 ± 0.6 kcal/mol, energy change 26.4 ± 0.6 kcal/mol
  [SiH3]B/C=C1/C=CCS1   activation energy 82.8 ± 0.6 kcal/mol, energy change 8.4 ± 0.6 kcal/mol


# CBCCl
  CB(C)Cl   activation energy 36.9 ± 0.3 kcal/mol, energy change -41.3 ± 0.3 kcal/mol
  CCBCl   activation energy 37.8 ± 0.3 kcal/mol, energy change -25.9 ± 0.3 kcal/mol
  B=CCl.C   activation energy 58.9 ± 0.3 kcal/mol, energy change 52.4 ± 0.3 kcal/mol
  [CH2-]B[Cl+]C   activation energy 69.2 ± 0.3 kcal/mol, energy change 42.9 ± 0.3 kcal/mol


# CBP(C)C
  CBCPC   activation energy 29.6 ± 0.4 kcal/mol, energy change 0.9 ± 0.3 kcal/mol
  BCP(C)C   activation energy 38.2 ± 0.3 kcal/mol, energy change 10.4 ± 0.3 kcal/mol
  CPB(C)C   activation energy 45.7 ± 2.0 kcal/mol, energy change -6.8 ± 0.3 kcal/mol
  C.CP1BC1   activation energy 50.7 ± 0.5 kcal/mol, energy change 34.8 ± 0.4 kcal/mol